Lowest calculated barriers found (gas phase, electronic energies; relative to separate molecules; products apart, ions in contact; closed-shell steps only; from a machine-learned potential)

# CCC(CNO)C[SiH2]C

| product | reaction energy (kcal/mol) | barrier (kcal/mol) | kind |
|---|---|---|---|
| CCC(C)CNO[SiH2]C | -24.4 ± 0.6 | 59.5 ± 0.6 |  |
| CCC(C=N)C[SiH2]C.O | -25.6 ± 0.6 | 61.2 ± 0.7 | loss of water |

---

# C[C@H]1S[C@H](CO)[C@H]1N

| product | reaction energy (kcal/mol) | barrier (kcal/mol) | kind |
|---|---|---|---|
| C/C=C\N.OCC=S | +24.4 ± 0.6 | 58.1 ± 2.1 | retro-[2+2] cycloaddition |
| C[C@H]1SC[C@H](O)[C@H]1N | -14.8 ± 0.6 | 66.8 ± 0.6 |  |
| C=C1S[C@H](C)[C@@H]1N.O | +10.1 ± 0.6 | 76.7 ± 0.6 | loss of water |
| N[C@H]1CCS[C@@H]1CO | -14.7 ± 0.6 | 80.2 ± 0.6 |  |
| CCSC(C=N)CO | -0.1 ± 0.6 | 93.4 ± 0.6 |  |

---

# C=CCBC.CC(C)N1C=CS1

| product | reaction energy (kcal/mol) | barrier (kcal/mol) | kind |
|---|---|---|---|
| C=CCB(C)C1CSN1C(C)C | -28.7 ± 0.8 | 5.8 ± 0.8 | addition |

---

# N/C=C\CC#CF

| product | reaction energy (kcal/mol) | barrier (kcal/mol) | kind |
|---|---|---|---|
| N=CC1C/C1=C\F | -14.2 ± 0.5 | 49.9 ± 0.5 |  |
| FC1=CCC=CN1 | -51.8 ± 0.5 | 68.0 ± 0.5 |  |

---

# C=C1CC(N)(Cl)C1

| product | reaction energy (kcal/mol) | barrier (kcal/mol) | kind |
|---|---|---|---|
| C=C1C=C(N)C1.Cl | +17.2 ± 0.5 | 30.0 ± 0.5 | loss of hydrogen chloride |
| C=C1C=C(Cl)C1.N | +21.9 ± 0.5 | 69.2 ± 0.5 | loss of ammonia |

---

# C=NCC1(Br)NN1C

| product | reaction energy (kcal/mol) | barrier (kcal/mol) | kind |
|---|---|---|---|
| C=NC/C(=N/C)NBr | -15.4 ± 0.6 | 37.1 ± 2.1 |  |
| Br.C=NCC1=NN1C | +27.7 ± 0.6 | 39.3 ± 0.6 | loss of hydrogen bromide |
| C=NCC(=N)N(C)Br | -19.1 ± 0.6 | 40.0 ± 2.1 |  |
| Br.C=N/C=C1\NN1C | +24.7 ± 0.6 | 47.3 ± 0.6 | loss of hydrogen bromide |
| C=NCC(N)(Br)N=C | -35.1 ± 0.6 | 47.8 ± 2.1 |  |
| C=NC.CN1N=C1Br | +36.4 ± 0.6 | 62.9 ± 0.6 |  |

---

# C=C(C)C1(C)CC12C=CC(=[O+]C)C=C2

| product | reaction energy (kcal/mol) | barrier (kcal/mol) | kind |
|---|---|---|---|
| C=C1C=CC(=[O+]C)C=C1.C=CC(=C)C | +20.2 ± 0.6 | 45.1 ± 0.6 |  |

---

# CC1=C(O)CC(C)C(=O)O1

| product | reaction energy (kcal/mol) | barrier (kcal/mol) | kind |
|---|---|---|---|
| CC(=O)C(O)CC(C)=C=O | +19.5 ± 0.4 | 67.5 ± 0.4 |  |
| C=C(O)C(C)=O.CC=C=O | +36.0 ± 0.4 | 69.8 ± 0.4 | retro-[4+2] cycloaddition |
| CC1=C(O)OC(C)=C(O)C1 | +17.4 ± 0.4 | 75.3 ± 0.4 | [1,3] hydrogen shift |
| CC(=O)/C(O)=C\C(C)C=O | +15.6 ± 0.4 | 77.3 ± 0.4 |  |
| C=C1O[C@]2(O)[C@H](C)C[C@]12O | +43.3 ± 0.4 | 80.0 ± 0.4 |  |
| CC(=C=O)OC(=O)C(C)C | +20.6 ± 0.4 | 93.6 ± 0.4 |  |
| CCC(=O)/C=C(/O)C(C)=O | +8.7 ± 0.4 | 97.3 ± 0.5 |  |